Computed reactant, transition state and product (gas phase, electronic energies; from a machine-learned potential, ±0.6 kcal/mol)

N#CC/C(=C/CO)CCO[SiH3] → C=C/C(=C\CO[SiH3])CC#N.O (loss of water)

Start (Å)
N -2.755 2.854 0.753
C -2.116 1.930 1.031
C -1.273 0.777 1.362
C -0.001 0.789 0.546
C 1.167 1.076 1.135
C 2.505 1.161 0.443
O 2.533 2.033 -0.683
C -0.151 0.485 -0.921
C -0.160 -1.003 -1.229
O -1.231 -1.652 -0.552
Si -1.338 -3.290 -0.557
H -1.840 -0.130 1.151
H -1.051 0.807 2.428
H 1.169 1.270 2.203
H 2.811 0.185 0.060
H 3.257 1.468 1.174
H 2.189 2.887 -0.406
H 0.671 0.932 -1.477
H -1.081 0.928 -1.287
H -0.270 -1.143 -2.308
H 0.794 -1.449 -0.925
H -2.554 -3.629 0.193
H -0.146 -3.881 0.088
H -1.416 -3.803 -1.940

Saddle point (Å), 67 kcal/mol above the start
N -2.317 3.596 0.085
C -1.991 2.658 0.676
C -1.558 1.478 1.426
C -0.386 0.775 0.766
C 0.794 0.728 1.499
C 2.009 0.459 0.809
O 1.984 1.403 -0.657
C -0.530 0.419 -0.592
C -0.066 -0.881 -1.164
O -0.767 -1.976 -0.549
Si -0.518 -3.526 -1.006
H -2.400 0.786 1.485
H -1.304 1.792 2.437
H 0.849 1.243 2.447
H 2.150 -0.473 0.278
H 2.922 0.806 1.276
H 1.985 2.316 -0.345
H 0.930 1.196 -0.846
H -1.463 0.749 -1.037
H -0.276 -0.886 -2.236
H 1.007 -1.062 -1.053
H -1.509 -4.343 -0.293
H 0.849 -3.971 -0.656
H -0.679 -3.680 -2.468

Product (Å), +5 kcal/mol from the start
N -0.932 3.855 -0.029
C -1.198 2.964 0.659
C -1.471 1.760 1.452
C -0.478 0.685 1.057
C 0.881 0.862 1.588
C 1.991 0.828 0.848
O 0.555 1.837 -2.061
C -0.863 -0.284 0.220
C -0.009 -1.376 -0.324
O -0.785 -2.568 -0.368
Si -0.178 -3.946 -1.010
H -2.493 1.442 1.257
H -1.386 2.013 2.509
H 0.955 1.079 2.651
H 1.943 0.697 -0.224
H 2.962 0.975 1.300
H 0.740 2.225 -2.918
H 0.171 2.558 -1.552
H -1.888 -0.299 -0.132
H 0.318 -1.103 -1.334
H 0.882 -1.519 0.292
H -1.213 -4.974 -0.843
H 1.065 -4.346 -0.316
H 0.141 -3.761 -2.442

Changing bonds at start, saddle and product (Å; atoms numbered as listed): C6-O7 1.42, 1.74, 3.40; C8-H18 1.09, 1.67, 3.51; O7-H18 2.30, 1.09, 0.96


CC/C(C)=C/CC=O → C=C(CC)[C@H]1C[C@H]1O

Start (Å)
C -0.702 2.618 -0.321
C 0.125 1.678 0.552
C 0.105 0.262 0.048
C 0.829 -0.017 -1.244
C -0.550 -0.694 0.717
C -0.609 -2.134 0.274
C 0.632 -2.840 0.754
O 1.483 -3.292 0.026
H -0.344 2.625 -1.350
H -1.745 2.307 -0.331
H -0.654 3.640 0.056
H 1.160 2.030 0.580
H -0.250 1.703 1.577
H 1.249 0.896 -1.663
H 1.644 -0.725 -1.093
H 0.165 -0.451 -1.991
H -1.038 -0.438 1.650
H -1.480 -2.624 0.711
H -0.657 -2.228 -0.810
H 0.753 -2.890 1.852

Saddle point (Å), 39 kcal/mol above the start
C -0.401 2.658 -0.162
C 0.295 1.503 0.555
C 0.022 0.180 -0.114
C 0.702 -0.129 -1.299
C -0.714 -0.774 0.586
C -0.951 -2.189 0.132
C 0.415 -2.257 0.677
O 1.457 -2.228 -0.092
H -0.065 2.729 -1.195
H -1.481 2.513 -0.171
H -0.187 3.604 0.332
H 1.373 1.675 0.559
H -0.028 1.463 1.596
H 1.311 0.646 -1.746
H 1.404 -1.216 -0.708
H 0.248 -0.813 -2.007
H -1.107 -0.506 1.556
H -1.729 -2.695 0.690
H -1.010 -2.354 -0.937
H 0.562 -2.382 1.745

Product (Å), +18 kcal/mol from the start
C -0.610 2.475 0.324
C 0.598 1.542 0.266
C 0.276 0.230 -0.399
C 0.754 -0.059 -1.616
C -0.541 -0.703 0.413
C -1.023 -2.041 -0.102
C 0.098 -2.000 0.880
O 1.391 -2.329 0.491
H -0.978 2.685 -0.680
H -1.428 2.038 0.896
H -0.344 3.421 0.794
H 1.407 2.029 -0.279
H 0.959 1.351 1.279
H 1.392 0.644 -2.134
H 1.684 -1.669 -0.150
H 0.505 -0.973 -2.137
H -1.176 -0.224 1.145
H -1.995 -2.378 0.224
H -0.761 -2.307 -1.116
H -0.093 -2.307 1.898

Changing bonds at start, saddle and product (Å; atoms numbered as listed): C4-H15 1.09, 1.42, 2.37; C5-C7 2.45, 1.87, 1.52; O8-H15 2.81, 1.19, 0.97